Easiest reactions found, calculated (gas phase, electronic energies; products apart; closed-shell steps only; from a machine-learned potential)

reactant: C=CN1CCC1SP(C)C
product: C/C=N\C/C=C/SP(C)C
barrier: 50.7 ± 2.1 kcal/mol
reaction energy: -3.5 ± 0.7 kcal/mol

* * *

reactant: CCC(C)(C)CSSC
product: CCC(C)(C)C=S.CS
barrier: 70.3 ± 0.7 kcal/mol
reaction energy: 26.7 ± 0.6 kcal/mol

reactant: CCC(C)(C)CSSC
product: C=S.CCC(C)(C)CS
barrier: 70.8 ± 0.7 kcal/mol
reaction energy: 32.6 ± 0.7 kcal/mol

reactant: CCC(C)(C)CSSC
product: CC=C(C)C.CSSC
barrier: 87.8 ± 2.1 kcal/mol
reaction energy: 22.1 ± 0.6 kcal/mol

reactant: CCC(C)(C)CSSC
product: CC.CSSC=C(C)C
barrier: 103.0 ± 0.7 kcal/mol
reaction energy: 19.4 ± 0.6 kcal/mol

* * *

reactant: CO[C@@H]1N[C@]2(OC)N[C@H]12
product: COC1=N[C@@H]1[C@@H](N)OC
barrier: 48.8 ± 0.6 kcal/mol
reaction energy: -10.0 ± 0.6 kcal/mol

reactant: CO[C@@H]1N[C@]2(OC)N[C@H]12
product: COC1=N[C@@H](OC)[C@H]1N
barrier: 57.4 ± 0.6 kcal/mol
reaction energy: -28.7 ± 0.6 kcal/mol

reactant: CO[C@@H]1N[C@]2(OC)N[C@H]12
product: COC1=CN1.COC=N
barrier: 67.8 ± 0.6 kcal/mol
reaction energy: 43.6 ± 0.6 kcal/mol

* * *

reactant: COC(C)=C=CCN(C)OC
product: C/N=C/C=C=C(C)OC.CO
barrier: 62.7 ± 0.8 kcal/mol
reaction energy: -17.1 ± 0.8 kcal/mol

reactant: COC(C)=C=CCN(C)OC
product: C=NCC=C=C(C)OC.CO
barrier: 65.0 ± 0.8 kcal/mol
reaction energy: -14.9 ± 0.8 kcal/mol

* * *

reactant: CC1=CN2OC12C
product: C[C@@]12C=N[C@]1(C)O2
barrier: 3.8 ± 0.5 kcal/mol
reaction energy: -24.9 ± 0.5 kcal/mol

* * *

reactant: OC1=C(F)N2CN12
product: OC1=NCN=C1F
barrier: 18.5 ± 2.1 kcal/mol
reaction energy: -90.4 ± 0.5 kcal/mol

reactant: OC1=C(F)N2CN12
product: OC1=NN2CC12F
barrier: 26.9 ± 0.5 kcal/mol
reaction energy: -19.9 ± 0.5 kcal/mol

reactant: OC1=C(F)N2CN12
product: OC1=NC=NC1F
barrier: 60.8 ± 0.7 kcal/mol
reaction energy: -83.7 ± 0.5 kcal/mol

reactant: OC1=C(F)N2CN12
product: O=C=C(F)N1CN1
barrier: 62.8 ± 0.5 kcal/mol
reaction energy: -9.3 ± 0.5 kcal/mol

* * *

reactant: C#CC(F)(CS)C(=C)C
product: C=C=C(F)C(=C)C.C=S
barrier: 49.4 ± 0.6 kcal/mol
reaction energy: 24.0 ± 0.6 kcal/mol

reactant: C#CC(F)(CS)C(=C)C
product: C#CC1(F)CSC1(C)C
barrier: 52.5 ± 2.1 kcal/mol
reaction energy: -6.9 ± 0.6 kcal/mol

reactant: C#CC(F)(CS)C(=C)C
product: C#C[C@@]1(F)CSC[C@H]1C
barrier: 56.1 ± 2.1 kcal/mol
reaction energy: -19.8 ± 0.7 kcal/mol

reactant: C#CC(F)(CS)C(=C)C
product: C=C(C)C1(F)C=CSC1
barrier: 56.8 ± 0.6 kcal/mol
reaction energy: -36.9 ± 0.6 kcal/mol

reactant: C#CC(F)(CS)C(=C)C
product: C#C/C(=C/S)C(=C)C.F
barrier: 59.0 ± 0.6 kcal/mol
reaction energy: 5.8 ± 0.7 kcal/mol

reactant: C#CC(F)(CS)C(=C)C
product: C=C(C)C1(F)CSC1=C
barrier: 65.1 ± 2.1 kcal/mol
reaction energy: -21.6 ± 0.6 kcal/mol

reactant: C#CC(F)(CS)C(=C)C
product: C#CC(F)C(=C)C.C=S
barrier: 83.6 ± 0.6 kcal/mol
reaction energy: 28.4 ± 0.6 kcal/mol

* * *

reactant: OC1CC=C1F
product: C=C/C(F)=C/O
barrier: 28.2 ± 0.4 kcal/mol
reaction energy: -12.4 ± 0.4 kcal/mol

reactant: OC1CC=C1F
product: C=C/C(F)=C\O
barrier: 42.2 ± 0.4 kcal/mol
reaction energy: -8.3 ± 0.4 kcal/mol

reactant: OC1CC=C1F
product: F[C@@]12CC[C@@H]1O2
barrier: 75.6 ± 0.4 kcal/mol
reaction energy: 8.7 ± 0.4 kcal/mol